Easiest reactions found, calculated (electronic energies, gas phase; reactants and products apart; from a machine-learned potential)

reaction, reaction energy, barrier (kcal/mol)
O=CO.SCc1ccncc1>>O.O=CSCc1ccncc1  1.9 ± 0.8  45.0 ± 0.8
O=CO.SCc1ccncc1>>O=COC1CC(CS)=CC=N1  13.9 ± 0.8  49.8 ± 0.8
O=CO.SCc1ccncc1>>O=COC1CN=CC=C1CS  17.0 ± 0.8  55.7 ± 0.8
FC(F)(F)OCS.O=CO>>OC(O)SCOC(F)(F)F  1.1 ± 0.7  40.0 ± 0.7
FC(F)(F)OCS.O=CO>>O.O=CSCOC(F)(F)F  4.9 ± 0.7  41.5 ± 0.7
FC(F)(F)OCS.O=CO>>OCOSCOC(F)(F)F  17.5 ± 0.7  95.6 ± 0.7
FC(F)(F)c1ccc(CS)cc1.O=CO>>O.O=CSCc1ccc(C(F)(F)F)cc1  1.8 ± 1.1  46.4 ± 1.1
FC(F)(F)c1ccc(CS)cc1.O=CO>>O=COC1CC(C(F)(F)F)=CC=C1CS  15.2 ± 1.1  51.2 ± 1.1
FC(F)(F)c1ccc(CS)cc1.O=CO>>O=CO[C@H]1C=C(CS)C=C[C@@H]1C(F)(F)F  18.2 ± 1.1  53.0 ± 1.1
FC(F)(F)c1ccc(CS)cc1.O=CO>>FC(F)(F)c1ccc(CS)cc1.O.[C-]#[O+]  9.0 ± 1.1  53.2 ± 1.1
FC(F)(F)c1ccc(CS)cc1.O=CO>>O[C@H]1O[C@@H]2C=C(C(F)(F)F)[C@H]1C=C2CS  34.1 ± 1.1  53.8 ± 1.1
FC(F)(F)c1ccc(CS)cc1.O=CO>>O=COC1(C(F)(F)F)C=CC(CS)=CC1  22.4 ± 1.1  54.2 ± 1.1
FC(F)(F)c1ccc(CS)cc1.O=CO>>O=CO[C@H]1C=C(C(F)(F)F)C=C[C@@H]1CS  20.1 ± 1.1  58.0 ± 1.1
FC(F)(F)c1ccc(CS)cc1.O=CO>>O=C(O)C1C=C(CS)CC=C1C(F)(F)F  5.1 ± 1.1  60.4 ± 1.1
O=C(O)CCS.O=CO>>O=COC(O)(O)CCS  4.1 ± 0.6  15.8 ± 0.6
O=C(O)CCS.O=CO>>O/C(=C/CS)OC(O)O  27.6 ± 0.6  47.0 ± 0.6
CP(C)CS.O=CO>>CP(C)CSC(O)O  2.6 ± 0.6  41.5 ± 0.6
CP(C)CS.O=CO>>CP(C)CSC=O.O  3.1 ± 0.6  43.9 ± 0.6
CP(C)CS.O=CO>>CP(C)C(S)C(O)O  -3.5 ± 0.6  76.4 ± 0.6
O=CO.SCS>>OC(O)SCS  0.8 ± 0.4  41.1 ± 0.4
O=CO.SCS>>O.O=CSCS  1.9 ± 0.4  47.0 ± 0.4
O=CO.SCS>>O.SCS.[C-]#[O+]  9.0 ± 0.4  54.3 ± 0.4
O=CO.SCS>>OC(O)C(S)S  -4.6 ± 0.4  74.1 ± 0.4